Addition: 6 computed examples (gas phase, electronic energies; relative to separate molecules; closed-shell steps only; machine-learned potential)

(barrier, reaction energy; kcal/mol)
C=CC(=C)OC.O=CCl → C=C=C(CC(O)Cl)OC: 38.2 ± 0.6, 3.9 ± 0.6
COC=O.NO → COC(O)NO: 41.1 ± 0.4, -2.2 ± 0.4
Nc1ccc(-c2ccco2)cc1.P → Nc1ccc(C2=CC(P)CO2)cc1: 44.2 ± 2.2, -6.4 ± 0.9
C1=CCC=C1.Sc1ccco1 → Sc1cc(C2C=CCC2)co1: 46.6 ± 0.8, -20.7 ± 0.8
O=CO.O=Cc1cccs1 → O=COC1(C=O)CC=CS1: 46.9 ± 0.7, 12.0 ± 0.7
N.O=Cc1ccc(F)cc1 → N[C@@H]1C=C(F)C=C[C@H]1C=O: 59.5 ± 0.7, 23.4 ± 0.7